Isomers, calculated energies in kcal/mol (gas phase, electronic energies; best shapes found; from a machine-learned potential, ±0.6 kcal/mol)

O=C(O)[C@H]1NO[C@H](Cl)N1  0
NOC(Cl)/N=C\C(=O)O  16
NO/C(Cl)=N/C=C(O)O  22
NOC(Cl)N=C=C(O)O  60
[NH3+]O/C(Cl)=N/C=C(\[O-])O  68

---

CCC(C)[SiH2]O  0
CCCCO[SiH3]  18
CC([SiH3])CCO  43